Calculated reactions (electronic energies, gas phase; products apart; closed-shell steps only)

CC(C)(C)[C@H]1[CH2:1][C@@H:2]1[OH:3] → CC(C)(C)C([CH3:1])[CH:2]=[O:3] (rearrangement): broken C1-C2, O3-H4; formed C1-H4; activation energy 296 ± 1 kJ/mol, energy change -73 ± 1 kJ/mol

CC(C)(C)[C@H:2]1C[C@@H:1]1[OH:3] → CC(C)(C)[CH2:2]C[CH:1]=[O:3] (rearrangement): broken C1-C2, O3-H4; formed C2-H4; activation energy 297 ± 1 kJ/mol, energy change -74 ± 1 kJ/mol

CC(C)(C)[C@H:3]1[CH2:1][C@@H:2]1O → CC(C)(C)[CH2:3]/[CH:1]=[CH:2]/O (rearrangement): broken C1-H4, C2-C3; formed C3-H4; activation energy 304 ± 8 kJ/mol, energy change -44 ± 1 kJ/mol

N=[C:1]1C[C:2]1(N)N=C=C=O → [NH+]#[C:1]C/[C:2](N)=N/C#C[O-] (ring opening): broken C1-C2; activation energy 49 ± 3 kJ/mol, energy change 22 ± 9 kJ/mol

N=C1[CH2:1][C:2]1(N)N=C=C=O → [NH-]C(=[CH2:1])[C:2](N)=[N+]=C=C=O (ring opening): broken C1-C2; activation energy 70 ± 3 kJ/mol, energy change -9 ± 9 kJ/mol

N=C1C[C:1]1([NH2:2])[N:3]=C=[C:4]=O → N=C1C[C:1]1=[NH:2].O=[CH:4]C#[N:3] (fragmentation): broken C1-N3, N2-H5; formed C4-H5; activation energy 117 ± 3 kJ/mol, energy change -11 ± 3 kJ/mol

COCC[CH:1]([NH2:2])[O:3]C(F)(F)F → COCC[CH:1]=[NH:2].FC(F)(F)[OH:3] (fragmentation): broken C1-O3, N2-H4; formed O3-H4; activation energy 125 ± 3 kJ/mol, energy change 75 ± 3 kJ/mol

COC[CH2:2][CH:1](N)[O:3]C(F)(F)F → COC/[CH:2]=[CH:1]/N.FC(F)(F)[OH:3] (fragmentation): broken C1-O3, C2-H4; formed O3-H4; activation energy 158 ± 3 kJ/mol, energy change 83 ± 3 kJ/mol

COC[CH2:2][CH:1](OC(F)(F)F)[NH2:3] → COC/[CH:2]=[CH:1]/OC(F)(F)F.[NH3:3] (loss of ammonia): broken C1-N3, C2-H4; formed N3-H4; activation energy 346 ± 3 kJ/mol, energy change 107 ± 3 kJ/mol

COCC[CH:1]([NH2:2])[O:3][C:4](F)(F)F → COCC[CH:1]=[O:3].F[C:4](F)(F)[NH2:2] (fragmentation): broken C1-N2, O3-C4; formed N2-C4; activation energy 377 ± 3 kJ/mol, energy change 61 ± 3 kJ/mol

CO[CH2:4][CH2:2][CH:1](OC(F)(F)F)[NH2:3] → CO[CH:4]=[CH2:2].FC(F)(F)O[CH-:1][NH3+:3] (fragmentation): broken C1-C2, C4-H5; formed N3-H5; activation energy 407 ± 3 kJ/mol, energy change 356 ± 3 kJ/mol

COCC[CH:1](N)[O:2][C:3](F)(F)F → COCC[C:1](N)=[O:2].F[CH:3](F)F (fragmentation): broken C1-H4, O2-C3; formed C3-H4; activation energy 502 ± 3 kJ/mol, energy change 0 ± 3 kJ/mol

CCN(/C=[CH:1]/C)C[SH:2] → CC/[N+](=C/[CH2:1]C)C[S-:2] ([1,5] hydrogen shift): broken S2-H3; formed C1-H3; activation energy 102 ± 2 kJ/mol, energy change 73 ± 2 kJ/mol

C/C=C/[N:1](CC)C[SH:2] → C/C=C/[NH+:1](CC)C[S-:2] ([1,3] hydrogen shift): broken S2-H3; formed N1-H3; activation energy 143 ± 2 kJ/mol, energy change 96 ± 2 kJ/mol

CCN(C[SH:3])/[CH:2]=[CH:1]/C → CCN1C[S:3][CH:1](C)[CH2:2]1 (rearrangement): broken S3-H4; formed C1-S3, C2-H4; activation energy 254 ± 2 kJ/mol, energy change -60 ± 2 kJ/mol

C/[CH:1]=C/[N:2](CS)[CH2:3][CH3:4] → C[CH2:1]/C=[N:2]\CS.[CH2:3]=[CH2:4] (loss of ethylene): broken N2-C3, C4-H5; formed C1-H5; activation energy 277 ± 2 kJ/mol, energy change 98 ± 2 kJ/mol